Calculated reaction energies (gas phase, no zero-point energy; relative to the pair in contact; products in contact; from a machine-learned potential, ±0.6 kcal/mol)

COC[CH2:1]C(=O)Cl.N#[C-:2] → COC/[CH:1]=C(\[O-])Cl.N#[CH:2] (hydrogen transfer between molecules): broken C1–H3; formed H3–C2; reaction energy -1.4 kcal/mol

COCCC(Cl)=[O:1].N#[C-:2] → COCC[C-](Cl)[O:1][C:2]#N (addition): formed O1–C2; reaction energy 41.7 kcal/mol

N#[C-:3].O=C(Cl)CC[O:1][CH3:2] → N#[C:3][CH3:2].O=C(Cl)CC[O-:1] (substitution at carbon): broken O1–C2; formed C2–C3; reaction energy -3.9 kcal/mol

---

C=C[O-:2].N#CC[CH2:1]C(=O)Cl → C=C[OH:2].N#CC/[CH:1]=C(\[O-])Cl (hydrogen transfer between molecules): broken C1–H3; formed H3–O2; reaction energy -6.9 kcal/mol

---

COCC[C:1](=O)[Cl:2].C[C:3]#[O+] → COCC[C:1]#[O+].C[C:3](=O)[Cl:2] (halogen transfer): broken C1–Cl2; formed Cl2–C3; reaction energy -3.0 kcal/mol

C[C:4]#[O+].C[O:3]C[CH2:1]C(Cl)=[O:2] → C[OH+:3]C/[CH:1]=C(/Cl)[O:2][C:4](C)=O (addition): broken C1–H5; formed O2–C4, O3–H5; reaction energy -2.9 kcal/mol

---

C=CCC(Cl)=[O:1].C=[O+:2][CH3:3] → C=CC/C(Cl)=[O+:1]/[CH3:3].C=[O:2] (substitution at carbon): broken O2–C3; formed O1–C3; reaction energy 2.3 kcal/mol

C=CC[C:1](Cl)=[O:2].[O+](=[CH2:3])[CH3:4] → C=CC[CH:1](Cl)[O:2][CH2:3][O+]=[CH2:4] (addition): broken C4–H5; formed C1–H5, O2–C3; reaction energy 9.2 kcal/mol

C=CC[C:1](=O)[Cl:2].C=[O+:3][CH3:4] → C=CC[C:1]#[O+].C=[O:3].[Cl:2][CH3:4] (loss of chloromethane): broken C1–Cl2, O3–C4; formed Cl2–C4; reaction energy 2.8 kcal/mol